Lowest calculated barriers found (gas phase, electronic energies; relative to separate molecules; products apart, ions in contact; closed-shell steps only; machine-learned potential, ±0.5 kcal/mol)

reaction, barrier, reaction energy (kcal/mol)
C/C(O)=C(\C)C(C)(N)C(C)C>>C.CC(=C=O)C(C)(N)C(C)C  96  18
OC(=S)C1=CC1O>>O=CC=C=C(O)S  20  -10
OC(=S)C1=CC1O>>O=C(S)C1=CC1O  30  -1
OC(=S)C1=CC1O>>OC([S-])=C=CC=[OH+]  32  5
OC(=S)C1=CC1O>>C=C(C=O)C(O)=S  34  -39
OC(=S)C1=CC1O>>OC1=CC/1=C(\O)S  67  21
N=C1CC=CO1.O/C=N\C1CN1>>N=C1CC[C@@H](N(C=O)[C@H]2CN2)O1  39  -30
C/C(O)=[O+]/CCCO>>CC(=O)OCCC[OH2+]  23  14
C/C(O)=[O+]/CCCO>>C=C.C=[OH+].CC(=O)O  65  42
C1CC1C1CC1.CSC1=C(Br)N1>>CSC1=N[C@@]1(Br)C[C@H](C)C1CC1  51  -76
CC1=C(N)NC1O>>C/C(=C\O)C(=N)N  20  -19
CC1=C(N)NC1O>>C/C(=C/O)C(=N)N  31  -29
CC1=C(N)NC1O>>CC1=C([NH-])[NH2+]C1O  62  26
CC1=C(N)NC1O>>C/C=C(\N)NC=O  66  -28
CC1=C(N)NC1O>>C[C@@H]1C(N)=N[C@H]1O  77  -12
C/C(OO)=[O+]/[Al-]([Cl])([Cl])[Cl]>>C/C(O)=[O+]/[Al-]([Cl])([Cl])[O]Cl  18  -24
CC#CC(C=S)OCC>>CC#C/C=C/S.CC=O  39  -1
CC#CC(C=S)OCC>>CCOC1=C=C(C)SC1  39  -1
CC#CC(C=S)OCC>>C=C=C1[C@@H](S)[C@@H]1OCC  43  18
CC#CC(C=S)OCC>>CC=C=CC=S.CC=O  45  -2
CC#CC(C=S)OCC>>C=C=C=CC=S.CCO  72  18
CC#CC(C=S)OCC>>CC#CC=C=S.CCO  72  12